Easiest reactions found, calculated (gas phase, no zero-point energy; products apart)

reactant: CCN1C(C)P1C
product: C/C=P(/C)=N/CC
barrier: 53 ± 2 kcal/mol
reaction energy: 14 ± 1 kcal/mol

reactant: CCN1C(C)P1C
product: C=PC(C)NCC
barrier: 53 ± 1 kcal/mol
reaction energy: 11 ± 1 kcal/mol

reactant: CCN1C(C)P1C
product: C=CP(C)NCC
barrier: 66 ± 1 kcal/mol
reaction energy: -7 ± 1 kcal/mol

reactant: CCN1C(C)P1C
product: C=C.CC1NP1C
barrier: 74 ± 1 kcal/mol
reaction energy: 21 ± 1 kcal/mol

reactant: C=C(CC)N(N)CN
product: C=N.CC/C(C)=N\N
barrier: 44 ± 1 kcal/mol
reaction energy: 11 ± 1 kcal/mol

reactant: C=C(CC)N(N)CN
product: CC/C(CN)=N/CN
barrier: 71 ± 2 kcal/mol
reaction energy: -19 ± 1 kcal/mol

reactant: C=C(CC)N(N)CN
product: CC/C(C)=[N+](\[NH-])CN
barrier: 73 ± 1 kcal/mol
reaction energy: 13 ± 1 kcal/mol

reactant: C[C@@]1(P)[C@@H](O)[C@H]1OCBr
product: CC(=P)C(CO)OCBr
barrier: 54 ± 1 kcal/mol
reaction energy: -12 ± 1 kcal/mol

reactant: C[C@@]1(P)[C@@H](O)[C@H]1OCBr
product: CC(P)/C(=C/O)OCBr
barrier: 66 ± 1 kcal/mol
reaction energy: -11 ± 1 kcal/mol

reactant: CC(O)=C=NC(N)([SiH3])CO
product: CC(O)C#N.N=C([SiH3])CO
barrier: 22 ± 1 kcal/mol
reaction energy: -10 ± 1 kcal/mol

reactant: CC(O)=C=NC(N)([SiH3])CO
product: CC([O-])=C=[NH+]C(N)([SiH3])CO
barrier: 35 ± 1 kcal/mol
reaction energy: 8 ± 1 kcal/mol

reactant: CC(O)=C=NC(N)([SiH3])CO
product: CC(=O)[C@H]1N[C@](N)(CO)[SiH2]1
barrier: 45 ± 1 kcal/mol
reaction energy: -28 ± 1 kcal/mol